Loss of water, calculated (gas phase, no zero-point energy; products apart; closed-shell steps only; from a machine-learned potential, ±0.6 kcal/mol)

reaction energy, barrier in kcal/mol
COC(O)C(C)(O)O | COC(O)C(C)=O.O | 12 | 44
C=C(C#CC)C(O)O | C=C(C#CC)C=O.O | 8 | 46
CC(C)[C@H](O)N[C@H](C)F | CC(C)/C=N/C(C)F.O | 13 | 60
ONCC1CCNC1 | N=CC1CCNC1.O | -26 | 60
N[C@H]1C[C@]1(C=O)[C@H](N)O | N=C[C@@]1(C=O)C[C@@H]1N.O | 13 | 61
C/C(CO)=C(\Br)CP | C=C(C)/C(Br)=C\P.O | 10 | 62
C/C(CO)=C(\Br)CP | C=C(C)/C(Br)=C/P.O | 9 | 64
COC(O)C(C)(O)O | C=C(O)C(O)OC.O | 24 | 71
CC(O)CCCCCl | C/C=C\CCCCl.O | 14 | 72
O=C(O)C1C=CCN1 | O.O=C=C1C=CCN1 | 42 | 80